Isomers by computed energy, kcal/mol (gas phase, electronic energies; best shapes found; ±0.6 kcal/mol)

CC/P=C(/C=N)NCN  0.0
CC/P=C(\C=N)NCN  1.3
CCPC1(C=N)NCN1  19.4
CCPC1([C-]=N)NC[NH2+]1  76.5